C=CC#N with 4 partners: lowest computed barriers found (gas phase, electronic energies; relative to separate molecules; ±0.017 eV)

| partner | products | barrier (eV) | reaction energy (eV) |
|---|---|---|---|
| methylamine | CNCCC#N | 1.52 | -0.88 |
| hydrogen chloride | C=CC(=N)Cl | 1.55 | -0.24 |
| methanethiol | CSCC=C=N | 1.78 | 0.09 |
| hydrogen fluoride | C=CC(=N)F | 2.01 | -0.23 |